Calculated reaction path (gas phase, no zero-point energy; from a machine-learned potential, ±0.04 eV)

Oc1ccc(-c2ccc(Cl)cc2)cc1 → O=C1C=CC(c2ccc(Cl)cc2)=CC1 (hydrogen shift)

Reactant (Å):
C -0.838 -1.154 1.057
C -0.047 -0.539 0.080
C 0.730 -1.357 -0.741
C 0.723 -2.738 -0.597
C -0.073 -3.326 0.379
C -0.855 -2.531 1.210
C -0.030 0.929 -0.079
C 0.053 1.509 -1.348
C 0.090 2.887 -1.511
C 0.038 3.702 -0.388
Cl 0.086 5.422 -0.580
C -0.051 3.157 0.885
C -0.083 1.776 1.032
O -0.125 -4.675 0.569
H -1.466 -0.546 1.694
H 1.372 -0.907 -1.488
H 1.343 -3.354 -1.236
H -1.473 -3.003 1.959
H 0.067 0.875 -2.224
H 0.147 3.328 -2.494
H -0.082 3.806 1.747
H -0.126 1.352 2.024
H 0.446 -5.102 -0.073

Transition state (Å), 3.19 eV above it:
C -1.030 -1.186 0.934
C -0.087 -0.615 0.015
C 0.660 -1.450 -0.779
C 0.542 -2.866 -0.623
C -0.239 -3.362 0.480
C -1.173 -2.533 1.146
C 0.013 0.857 -0.098
C 0.164 1.476 -1.341
C 0.274 2.856 -1.449
C 0.225 3.632 -0.299
Cl 0.357 5.353 -0.424
C 0.070 3.046 0.950
C -0.035 1.664 1.041
O 0.205 -4.512 0.843
H -1.653 -0.505 1.499
H 1.310 -1.041 -1.541
H 0.477 -3.471 -1.526
H -1.854 -2.932 1.882
H 0.174 0.876 -2.240
H 0.383 3.330 -2.413
H 0.042 3.664 1.835
H -0.133 1.209 2.018
H 1.157 -3.984 -0.028

Product (Å), at 0.84 eV:
C -0.998 -1.213 1.018
C -0.066 -0.635 0.048
C 0.706 -1.453 -0.689
C 0.635 -2.940 -0.580
C -0.221 -3.488 0.543
C -1.088 -2.537 1.248
C 0.001 0.835 -0.089
C 0.172 1.430 -1.342
C 0.270 2.807 -1.477
C 0.192 3.606 -0.344
Cl 0.313 5.324 -0.502
C 0.012 3.045 0.913
C -0.086 1.664 1.032
O -0.197 -4.671 0.830
H -1.643 -0.535 1.562
H 1.417 -1.038 -1.393
H 0.221 -3.351 -1.507
H -1.774 -2.946 1.974
H 0.207 0.808 -2.226
H 0.396 3.262 -2.448
H -0.043 3.680 1.784
H -0.207 1.230 2.015
H 1.630 -3.379 -0.492

Bond lengths, start to saddle to product (Å; atoms in order): O14-H23 0.96, 1.39, 2.60; C4-H23 2.44, 1.41, 1.09